Lowest calculated barriers found (gas phase, no zero-point energy; reactants and products apart; ±0.03 eV)

{"reactant": "CC=C=C(CC)SC(C)=O", "reactions_ev": [{"product": "CCC#CC(C)OC(C)=S", "reaction_energy": 0.52, "barrier": 1.92, "type": "[3,3] sigmatropic shift"}, {"product": "C/C=C/C(=S)CC.C=C=O", "reaction_energy": 0.67, "barrier": 2.09, "type": "loss of ketene"}, {"product": "C/C=C\\C(=S)CC.C=C=O", "reaction_energy": 0.83, "barrier": 2.15, "type": "loss of ketene"}, {"product": "C=CC#CCC.CC(=O)S", "reaction_energy": 1.03, "barrier": 2.54}, {"product": "CC(O)=S.CC=C=C=CC", "reaction_energy": 1.45, "barrier": 2.65}, {"product": "CC#CC(=S)CC.CC=O", "reaction_energy": 1.25, "barrier": 2.89, "type": "loss of acetaldehyde"}]}


{"reactant": "COC1OC(=O)P(C)O1", "reactions_ev": [{"product": "COC(=O)P(C)OC=O", "reaction_energy": -0.28, "barrier": 1.88}, {"product": "COP(C)C(=O)OC=O", "reaction_energy": 0.2, "barrier": 2.62}, {"product": "C=PC(=O)OC(O)OC", "reaction_energy": 1.32, "barrier": 2.89}, {"product": "COC(=O)OC(=O)PC", "reaction_energy": 0.21, "barrier": 3.59}]}


{"reactant": "N#C/C(=N/C(N)O)C(=O)F", "reactions_ev": [{"product": "F.N#CC1=NC(O)NC1=O", "reaction_energy": -0.45, "barrier": 0.97, "type": "loss of hydrogen fluoride"}, {"product": "N#CC1=N[C@@H](O)N[C@@]1(O)F", "reaction_energy": -0.35, "barrier": 1.43}, {"product": "N.N#C/C(=N/C=O)C(=O)F", "reaction_energy": 0.46, "barrier": 1.6, "type": "loss of ammonia"}, {"product": "N#CC(/N=C(\\N)O)=C(/O)F", "reaction_energy": -0.62, "barrier": 1.86, "type": "[1,5] hydrogen shift"}, {"product": "N#CC(/N=C(/N)O)=C(/O)F", "reaction_energy": -0.56, "barrier": 2.02, "type": "[1,5] hydrogen shift"}, {"product": "N#C/C(=N/C=N)C(=O)F.O", "reaction_energy": 0.63, "barrier": 2.53, "type": "loss of water"}]}


{"reactant": "CC(C)(C)CF.CC/C=N\\C=O", "reactions_ev": [{"product": "CCC(CC(C)(C)CF)/N=C\\O", "reaction_energy": -0.57, "barrier": 1.97, "type": "addition"}, {"product": "CCC/N=C\\OC(F)C(C)(C)C", "reaction_energy": -0.62, "barrier": 2.73, "type": "addition"}]}